Easiest reactions found, calculated (electronic energies, gas phase; reactants and products apart; ±0.6 kcal/mol)

reaction, reaction energy, barrier (kcal/mol)
C=C=C1NC1O.O/C=C(\F)S >> C=C([C@@H]1N[C@@H]1O)[C@](F)(S)C=O  -58.4  26.3
COC=C=C(F)PC >> CO/C=C\C(F)=P\C  -16.7  46.3
COC=C=C(F)PC >> COC=C=C=PC.F  7.8  54.0
COC=C=C(F)PC >> C#CC(F)PC.C=O  16.4  55.7
COC=C=C(F)PC >> C=P.COCC#CF  50.1  59.4
COC=C=C(F)PC >> C#C/C(F)=P\C.CO  18.5  63.1
COC=C=C(F)PC >> CP/C(F)=C(/C)C=O  -37.7  64.1
CC(O)(CO)CN=N >> C=NN.CC(=O)CO  7.8  48.4
CC(O)(CO)CN=N >> CC(=O)CO.CN=N  10.0  89.6
N#COC1CC1 >> C=CCN=C=O  -32.4  44.8
N#COC1CC1 >> C1=CC1.N=C=O  17.1  48.6
N#COC1CC1 >> O=C=NC1CC1  -26.3  66.0
N#COC1CC1 >> C=C(C)OC#N  -12.8  71.6
N#COC1CC1 >> C=CCOC#N  -7.0  74.1
N#COC1CC1 >> C1=CC1.N#CO  41.7  75.5